Calculated reactions, lowest barriers found (electronic energies, gas phase; products apart; machine-learned potential, ±0.6 kcal/mol)

reaction, barrier, reaction energy (kcal/mol)
C=CC(C)(F)/N=C/C>>C/C=C(/C)F.CC#N  48.4  1.0
C=CC(C)(F)/N=C/C>>C[C@@H]1C[C@@H]2N1[C@]2(C)F  54.7  20.3
C=CC(C)(F)/N=C/C>>CC1=N[C@@H](C)C[C@@H]1F  60.5  -16.5
C=CC(C)(F)/N=C/C>>C=CN1[C@@H](C)[C@@]1(C)F  70.4  17.2